Easiest reactions found, calculated (gas phase, electronic energies; reactants and products apart; closed-shell steps only)

Start: FC(F)(F)C1CO1
  CC(=O)C(F)(F)F   energy change -23.5 ± 0.5 kcal/mol, barrier 62.5 ± 2.1 kcal/mol
  O=CCC(F)(F)F   energy change -23.7 ± 0.5 kcal/mol, barrier 64.3 ± 2.1 kcal/mol
  FC(F)(F)[C-]1C[OH+]1   energy change 64.7 ± 0.5 kcal/mol, barrier 72.7 ± 0.5 kcal/mol
  FC1COC1(F)F   energy change -2.2 ± 0.5 kcal/mol, barrier 80.8 ± 0.5 kcal/mol
  F.FC(F)=C1CO1   energy change 45.8 ± 0.5 kcal/mol, barrier 89.0 ± 0.5 kcal/mol
  FC1OCC1(F)F   energy change 3.1 ± 0.5 kcal/mol, barrier 100.1 ± 0.5 kcal/mol

* * *

Start: C=C1ONC1O.O=C(Cl)C1NN1
  C=C1ON([C@@](O)(Cl)C2NN2)[C@H]1O   energy change -14.0 ± 0.8 kcal/mol, barrier 32.4 ± 0.8 kcal/mol

* * *

Start: ClCC1CO1.c1cc[nH]c1
  OC(CCl)Cn1cccc1   energy change -35.9 ± 0.7 kcal/mol, barrier 50.2 ± 0.7 kcal/mol
  ClC[C@@H]1C[C@H]2C=CN[C@H]2O1   energy change -30.1 ± 0.7 kcal/mol, barrier 56.4 ± 0.7 kcal/mol
  Cl[C@@H]([C@H]1C=CCN1)[C@H]1CO1   energy change 2.2 ± 0.7 kcal/mol, barrier 63.1 ± 0.7 kcal/mol
  Cl[C@H]([C@@H]1C=CCN1)[C@H]1CO1   energy change 3.2 ± 0.7 kcal/mol, barrier 63.4 ± 0.7 kcal/mol
  ClC[C@@]1([C@H]2C=CCN2)CO1   energy change 1.0 ± 0.7 kcal/mol, barrier 64.9 ± 0.7 kcal/mol
  ClC[C@@]1([C@@H]2C=CCN2)CO1   energy change 1.0 ± 0.7 kcal/mol, barrier 65.0 ± 0.7 kcal/mol
  ClC[C@@H]1O[C@@H]1[C@H]1C=CCN1   energy change 2.8 ± 0.7 kcal/mol, barrier 65.7 ± 0.7 kcal/mol
  ClC[C@@H]1O[C@H]1[C@@H]1C=CCN1   energy change 1.3 ± 0.7 kcal/mol, barrier 65.9 ± 0.7 kcal/mol
  ClC[C@@H]1O[C@@H]1[C@@H]1C=CCN1   energy change 2.3 ± 0.7 kcal/mol, barrier 66.0 ± 0.7 kcal/mol

* * *

Start: C=[N+]=[N-].N#CC1CO1
  C1N=NC(C2CO2)=N1   energy change -28.7 ± 0.6 kcal/mol, barrier 19.6 ± 0.6 kcal/mol
  C=[N+]=NC(=[N-])C1CO1   energy change 33.3 ± 0.6 kcal/mol, barrier 34.8 ± 0.6 kcal/mol
  C=N[N-][N+]#CC1CO1   energy change 34.0 ± 0.6 kcal/mol, barrier 51.2 ± 0.6 kcal/mol